Computed reactions and their energies (electronic energies, gas phase; products apart; closed-shell steps only; from a machine-learned potential, ±0.7 kcal/mol)

[SiH3][C@@H]1[C@H:1]2C=C[C@@H:2]12 → [SiH3]C1[CH:1]=CC=[CH:2]1 (ring opening): broken C1–C2; energy change -50.7 kcal/mol

C1=C[C@@H:3]2[C@H:1]1[C@H:2]2[SiH3:4] → C1=C[C:3]([SiH3:4])=[CH:2][CH2:1]1 (rearrangement): broken C1–C3, C2–Si4, C3–H5; formed C1–H5, C3–Si4; energy change -48.5 kcal/mol

[SiH3][C@@H:2]1[C@H:1]2C=[CH:4][C@H:3]21 → [SiH3]/[CH:2]=[C:3]1\[CH:1]=C[CH2:4]1 (rearrangement): broken C1–C2, C3–H5; formed C4–H5; energy change -20.7 kcal/mol

[SiH3][C@@H:2]1[C@@H:1]2[C@H:3]1[CH:4]=[CH:5]2 → [SiH3][C:2]1=[CH:3][C@H:4]2[C@@H:1]1[CH2:5]2 (rearrangement): broken C1–C3, C2–H6; formed C1–C4, C5–H6; energy change -2.4 kcal/mol

C1=C[C@H:1]2[C@@H]1[C@@H:2]2[SiH3:3] → C1=C[CH2:1]C1[CH:2]=[SiH2:3] (rearrangement): broken C1–C2, Si3–H4; formed C1–H4; energy change +2.1 kcal/mol


SCC(/C=C(/C1CC1)[OH:2])=[O:1] → SC/C(=C/C(C1CC1)=[O:2])[OH:1] ([1,5] hydrogen shift): broken O2–H3; formed O1–H3; energy change -2.7 kcal/mol

O=[C:2](/C=C(/C1CC1)[OH:3])[CH2:1]S → O=[C:2]=CC(C1CC1)=[O:3].S[CH3:1] (loss of methanethiol): broken C1–C2, O3–H4; formed C1–H4; energy change +23.1 kcal/mol

O=C(/C=C(\O)[CH:1]1[CH2:2][CH2:3]1)CS → O=C(/C=C(\O)[CH2:1][CH:2]=[CH2:3])CS (rearrangement): broken C1–C3, C2–H4; formed C1–H4; energy change -3.0 kcal/mol

O=C(C[SH:3])/[CH:1]=[C:2](\O)C1CC1 → O=C1C[S:3][C@@H:1]1[C@H:2](O)C1CC1 (rearrangement): broken S3–H4; formed C1–S3, C2–H4; energy change +12.2 kcal/mol

O=[C:2](/C=[C:3](\O)C1CC1)[CH2:1][SH:4] → O=[C:2]=C[CH:3](O)C1CC1.[CH2:1]=[S:4] (fragmentation): broken C1–C2, S4–H5; formed C3–H5; energy change +50.2 kcal/mol

O=[C:2](/C=C(\O)C1CC1)[CH2:1][SH:3] → O=[CH:2]/C=C(\O)C1CC1.[CH2:1]=[S:3] (fragmentation): broken C1–C2, S3–H4; formed C2–H4; energy change +32.0 kcal/mol


CN(C)[C:2](=C=[CH2:1])[CH:3](OCN)[OH:4] → CN(C)[C:2]#C[CH3:1].NCO[CH:3]=[O:4] (fragmentation): broken C2–C3, O4–H5; formed C1–H5; energy change +0.3 kcal/mol

C=C=C(N(C)C)[CH:1]([OH:2])[O:3]CN → C=C=C(N(C)C)[CH:1]=[O:2].NC[OH:3] (fragmentation): broken C1–O3, O2–H4; formed O3–H4; energy change +9.2 kcal/mol


CNCC1(OC)C[CH2:1][NH:2][O:3]1 → CNCC(C[CH:1]=[NH:2])(OC)[OH:3] (rearrangement): broken C1–H4, N2–O3; formed O3–H4; energy change -26.1 kcal/mol

CNC[C:1]1([O:2][CH3:3])CCN[O:4]1 → CNC[C:1](CCN[O:4][CH3:3])=[O:2] (rearrangement): broken C1–O4, O2–C3; formed C3–O4; energy change +3.4 kcal/mol

CN[CH2:1][C:2]1(OC)CCN[O:3]1 → CN/[CH:1]=[C:2](/CCN[OH:3])OC (rearrangement): broken C1–H4, C2–O3; formed O3–H4; energy change +17.3 kcal/mol

CNCC1(OC)O[NH:3][CH2:2][CH2:1]1 → CNCC(OC)(O[N:3]=[CH2:2])[CH3:1] (rearrangement): broken C1–C2, N3–H4; formed C1–H4; energy change +10.7 kcal/mol

CN[CH2:1][C:2]1(OC)ONC[CH2:3]1 → CN/[CH:1]=[C:2](\OC)ONC[CH3:3] (rearrangement): broken C1–H4, C2–C3; formed C3–H4; energy change +21.6 kcal/mol

CO[C:3]1([CH2:2][NH:1]C)ONC[CH2:4]1 → CO[C:3]1([NH:1]C)ONC[CH2:4][CH2:2]1 (rearrangement): broken N1–C2, C3–C4; formed N1–C3, C2–C4; energy change -5.2 kcal/mol


CC/[N:1]=C(\F)[CH:2]1C[N:3]1[CH3:4] → CC[NH:1]/C(F)=[CH:2]\C[N:3]=[CH2:4] (rearrangement): broken C2–N3, C4–H5; formed N1–H5; energy change -3.3 kcal/mol

CC/[N:1]=C(\F)[CH:2]1C[N:3]1[CH3:4] → CC[NH:1]/C(F)=[CH:2]/C[N:3]=[CH2:4] (rearrangement): broken C2–N3, C4–H5; formed N1–H5; energy change -3.5 kcal/mol

CC/N=[C:1](\[F:2])[CH:3]1CN1C → CCN=[C:1]=[C:3]1CN1C.[FH:2] (loss of hydrogen fluoride): broken C1–F2, C3–H4; formed F2–H4; energy change +42.4 kcal/mol

CC/[N:1]=C(\F)[CH:2]1CN1C → CC[NH:1]/C(F)=[C:2]1\CN1C ([1,3] hydrogen shift): broken C2–H3; formed N1–H3; energy change +23.9 kcal/mol

CN1CC1/C(F)=[N:3]/[CH2:2][CH3:1] → CN1CC1C(F)=[NH:3].[CH2:1]=[CH2:2] (loss of ethylene): broken C1–H4, C2–N3; formed N3–H4; energy change +20.6 kcal/mol

CN1[CH:2](/C(F)=N/[CH2:1]C)[CH2:3]1 → CN(/[CH:2]=C(F)/N=[CH:1]\C)[CH3:3] (rearrangement): broken C1–H4, C2–C3; formed C3–H4; energy change -0.1 kcal/mol


CCC(=C=[CH2:1])C(=[S:2])[CH:3]=[CH2:4] → CC/C(C#[CH:1])=C1\[S:2][CH:3]1[CH3:4] (rearrangement): broken C1–H5; formed S2–C3, C4–H5; energy change +7.3 kcal/mol